Computed barriers and reaction energies (gas phase, no zero-point energy; products apart; closed-shell steps only; machine-learned potential, ±3 kJ/mol)

CNO[CH:1]([F:2])[CH2:3]P(C)S → CNO/[CH:1]=[CH:3]/P(C)S.[FH:2] (loss of hydrogen fluoride): broken C1–F2, C3–H4; formed F2–H4; barrier 217 kJ/mol, energy change 74 kJ/mol

CP(S)CC(F)[O:3][NH:2][CH3:1] → CP(S)CC(F)[OH:3].[CH2:1]=[NH:2] (fragmentation): broken C1–H4, N2–O3; formed O3–H4; barrier 249 kJ/mol, energy change -71 kJ/mol

CNOC(F)[CH2:1][P:2](C)[SH:3] → CNOC(F)[CH3:1].C[P:2]=[S:3] (fragmentation): broken C1–P2, S3–H4; formed C1–H4; barrier 271 kJ/mol, energy change 88 kJ/mol

CN[O:1][CH:2](F)[CH2:3]P(C)S → CN[OH:1].CP(S)/[CH:3]=[CH:2]/F (fragmentation): broken O1–C2, C3–H4; formed O1–H4; barrier 307 kJ/mol, energy change 111 kJ/mol